[1,2] hydrogen shift, calculated barrier and reaction energy (gas phase, no zero-point energy; closed-shell steps only; from a machine-learned potential)

barrier, reaction energy in kJ/mol
CBC1=C(C)NN1 | C/[BH-]=C1\[NH+]=NC1C | 170 ± 2 | 38 ± 2
FC(Cl)N=S | F/C(Cl)=[NH+]/[S-] | 208 ± 8 | -23 ± 8
FC(Cl)N=S | F/C(Cl)=[NH+]\[S-] | 210 ± 8 | -20 ± 8
CCOC(=C=NO)CCCO | CCOC(=C=[NH+][O-])CCCO | 248 ± 3 | 72 ± 3
NC#CC1N=CN(P)CCS1 | N[C]/C=C1\N=CN(P)CCS1 | 250 ± 3 | 15 ± 3
S=CC1=NCC1 | [S-]/C=C1\CC=[NH+]1 | 286 ± 2 | 98 ± 2
C=C(C/N=C\C)OC | C=C([CH-]/[NH+]=C\C)OC | 297 ± 2 | 79 ± 2
CCC1COC=C1C=N | CC[C@@H]1CO[C][C@@H]1C=N | 310 ± 3 | 200 ± 3
OCCC([S-])Cl | [OH2+][CH-]CC([S-])Cl | 341 ± 2 | 294 ± 2
CN(C)C(O)O | [CH2-][NH+](C)C(O)O | 352 ± 2 | 245 ± 2